Computed activation energies (gas phase, electronic energies; closed-shell steps only; machine-learned potential)

Reactant: CN(C)N(O)N=S
Product: CN(C)/N=N/SO
Barrier: 36.3 ± 2.1 kcal/mol

Reactant: CN(C)N(O)N=S
Product: C=NC.O/N=N\S
Barrier: 38.1 ± 0.5 kcal/mol

Reactant: CN(C)N(O)N=S
Product: C=NC.O/N=[NH+]\[S-]
Barrier: 44.2 ± 0.5 kcal/mol

Reactant: C#CCC([O-])CC=C
Product: C=CCC=O.[CH-]=C=C
Barrier: 16.4 ± 0.3 kcal/mol

Reactant: C#CCC([O-])CC=C
Product: C=CCC1C[C-]=CO1
Barrier: 19.5 ± 0.3 kcal/mol

Reactant: C#CCC([O-])CC=C
Product: C#CCC(O)C[C-]=C
Barrier: 22.3 ± 0.3 kcal/mol

Reactant: C#CCC([O-])CC=C
Product: C#CCC1C[CH-]CO1
Barrier: 25.0 ± 0.3 kcal/mol

Reactant: C#CCC([O-])CC=C
Product: [C-]#CCC(O)CC=C
Barrier: 28.5 ± 0.3 kcal/mol

Reactant: C#CCC([O-])CC=C
Product: [CH-]=C=CC(O)CC=C
Barrier: 28.6 ± 0.3 kcal/mol

Reactant: ClCCCOc1ccccc1
Product: C=CCCl.O=C1C=CC=CC1
Barrier: 61.5 ± 0.8 kcal/mol

Reactant: ClCCCOc1ccccc1
Product: C=CCOc1ccccc1.Cl
Barrier: 64.2 ± 0.8 kcal/mol

Reactant: ClCCCOc1ccccc1
Product: C=CCCl.Oc1ccccc1
Barrier: 69.2 ± 0.8 kcal/mol

Reactant: ClCCCOc1ccccc1
Product: ClC[C@H]1COC2=CCC=C[C@@H]21
Barrier: 103.9 ± 0.8 kcal/mol

Reactant: ClCCCOc1ccccc1
Product: O=CCCCl.c1ccccc1
Barrier: 104.4 ± 0.8 kcal/mol

Reactant: ClCCCOc1ccccc1
Product: ClCCCOC1=CC=C=CC1
Barrier: 112.1 ± 0.8 kcal/mol

Reactant: ClCCCOc1ccccc1
Product: C=O.ClCCc1ccccc1
Barrier: 130.9 ± 0.8 kcal/mol

Reactant: CC(=O)OC(Cl)CCCO
Product: CC(=O)O/C=C\CCO.Cl
Barrier: 46.8 ± 0.7 kcal/mol

Reactant: CC(=O)OC(Cl)CCCO
Product: CC(=O)OCCCC(O)Cl
Barrier: 48.4 ± 0.7 kcal/mol

Reactant: CC(=O)OC(Cl)CCCO
Product: C=C(O)OC(Cl)CCCO
Barrier: 74.9 ± 0.7 kcal/mol

Reactant: CC(=O)OC(Cl)CCCO
Product: CC(=O)OC(CCl)CCO
Barrier: 78.9 ± 0.7 kcal/mol

Reactant: CC(=O)OC(Cl)CCCO
Product: CC(=O)[C@H](CO)C[C@@H](O)Cl
Barrier: 91.2 ± 0.7 kcal/mol

Reactant: CC(=O)OC(Cl)CCCO
Product: CC(=O)CCCO.O=CCl
Barrier: 93.3 ± 0.7 kcal/mol

Reactant: CC(=O)OC(Cl)CCCO
Product: C=O.CCC(Cl)OC(C)=O
Barrier: 95.3 ± 0.7 kcal/mol

Reactant: COCPCC#CNN
Product: COCPC/C=[C-]/[NH+]=N
Barrier: 62.2 ± 0.6 kcal/mol

Reactant: COCPCC#CNN
Product: COC1([C]NN)CPC1
Barrier: 91.1 ± 0.6 kcal/mol

Reactant: CCC(Cl)C1CC1
Product: C/C=C\C1CC1.Cl
Barrier: 49.9 ± 0.5 kcal/mol

Reactant: CCC(Cl)C1CC1
Product: C/C=C/C1CC1.Cl
Barrier: 51.8 ± 0.5 kcal/mol

Reactant: CCC(Cl)C1CC1
Product: C/C=C/C(Cl)CC
Barrier: 71.3 ± 2.1 kcal/mol

Reactant: CCC(Cl)C1CC1
Product: CC/C=C(/Cl)CC
Barrier: 79.7 ± 2.1 kcal/mol

Reactant: COC1CC=CC1(O)O
Product: COC1CC=CC1=O.O
Barrier: 42.2 ± 0.4 kcal/mol

Reactant: COC1CC=CC1(O)O
Product: CO[C@H]1CC[C@H]2O[C@]21O
Barrier: 77.1 ± 0.4 kcal/mol

Reactant: COC1CC=CC1(O)O
Product: C=CCC(OC)C(=O)O
Barrier: 78.3 ± 0.4 kcal/mol

Reactant: COC1CC=CC1(O)O
Product: COCC/C=C\C(=O)O
Barrier: 80.2 ± 0.4 kcal/mol

Reactant: COC1CC=CC1(O)O
Product: COC1CC=C=C1O.O
Barrier: 84.9 ± 0.4 kcal/mol

Reactant: CC(F)(OCN)OC(N)=S
Product: C=N.CC(O)(F)OC(N)=S
Barrier: 39.9 ± 0.8 kcal/mol

Reactant: CC(F)(OCN)OC(N)=S
Product: CC(F)(OCN)OC(=N)S
Barrier: 44.2 ± 0.7 kcal/mol

Reactant: CC(F)(OCN)OC(N)=S
Product: CC(O)(F)OCN.N=C=S
Barrier: 52.4 ± 0.7 kcal/mol